Isomers, calculated energies in kJ/mol (electronic energies, gas phase; best shapes found)

C/C(C=O)=C(\Cl)C#CBr < CC1=COC(Br)=C=C1Cl < CC1=C(Cl)C2=C(Br)OC12
0, 47 ± 3, 171 ± 3

C=C(S)C(=O)O < OC(O)=C=CS < OC=C=C(O)S < C#CC(O)(O)S
0, 180 ± 2, 192 ± 2, 198 ± 2

O=C(O)/C=C/C=C/Oc1ccccc1 < O=C(O)/C=C/C=C\Oc1ccccc1 < O=C(O)C1=CC(Oc2ccccc2)C1 < O=C(O)[C@H]1[C@@H]2[C@@H](Oc3ccccc3)[C@H]12
0, 1 ± 2, 56 ± 2, 128 ± 2

C=CC(=S)C(=C=O)C(C)(C)C < C=CC(=O)C(=C=S)C(C)(C)C < CC(C)(C)C(=C=O)C1=CCS1 < CC(C)(C)C1=C2SCC2C1=O
0, 1 ± 3, 24 ± 3, 98 ± 3

CO/C(S)=C(\Br)C=O < CO/C(S)=C(/Br)C=O < COC1(S)OC=C1Br
0, 19 ± 2, 127 ± 2

CC#CC/N=C(/S)C#N < C=NC(=S)/C=N\C#CC < C=NC(S)=C=NC#CC < C=[NH+]C([S-])=C=NC#CC
0, 78 ± 3, 143 ± 3, 209 ± 9

N[Si@H]1CC=CC[C@H](O)O1 < N[Si@H]1OCC=CC[C@@H]1O < O[C@H]1CC[C@H]2C[Si@@H]1ON2 < NO[Si@H]1CC=CC[C@@H]1O < NO[Si@H]1CC[C@H]2C[C@@H]1O2 < C/C=C\C[SiH](C=O)ON
0, 70 ± 3, 254 ± 3, 277 ± 3, 323 ± 3, 333 ± 3

CN1C(=O)C=CNC1O < CN(C=O)C(=O)CC=N < C/N=C(O)/C=C\NC=O < CN1C(O)=CC=[NH+]C1[O-]
0, 21 ± 3, 28 ± 3, 122 ± 3

C=CC(Cl)CO < CC1(Cl)CCO1 < C[C@@H]1C[C@H](Cl)O1 < C[C@H]1OC[C@H]1Cl < C[C@H]1O[C@H]1CCl
0, 8 ± 2, 11 ± 2, 32 ± 2, 36 ± 2

OC/C=C/C=C/OC(F)(F)F < C[C@@]1(O)[C@H]2[C@H](OC(F)(F)F)[C@H]21 < OC[C@@H]1[C@H]2[C@H](OC(F)(F)F)[C@@H]12
0, 100 ± 3, 115 ± 3